Easiest reactions found, calculated (electronic energies, gas phase; reactants and products apart; ±2 kJ/mol)

**NC1CCC(=O)O1**

| product | barrier (kJ/mol) | reaction energy (kJ/mol) |
|---|---|---|
| N=CCCC(=O)O | 163 | 33 |
| NC(=O)CCC=O | 206 | 18 |
| N/C=C/CC(=O)O | 223 | 47 |
| NC1CC=C(O)O1 | 328 | 103 |

* * *

**C=CC1(NC)NC1=O**

| product | barrier (kJ/mol) | reaction energy (kJ/mol) |
|---|---|---|
| C=C/C(=[NH+]\C)C(=N)[O-] | 56 | -74 |
| C=CC(=N)NC.[C-]#[O+] | 123 | -120 |

* * *

**C=C1C(=O)N1F.COPCS**

| product | barrier (kJ/mol) | reaction energy (kJ/mol) |
|---|---|---|
| COP(CS)C1(C)C(=O)N1F | 105 | -167 |